Calculated reactions, lowest barriers found (electronic energies, gas phase; relative to separate molecules; machine-learned potential, ±0.8 kcal/mol)

reaction, barrier, reaction energy (kcal/mol)
c1ccncc1.c1ccoc1>>C1=C[C@H]2[C@@H](O1)[C@H]1C=C[C@@H]2N=C1  37.3  9.4
c1ccncc1.c1ccoc1>>C1=C[C@H]2[C@@H]3C=C[C@@H](N=C3)[C@H]2O1  37.9  10.2
c1ccncc1.c1ccoc1>>C1=C[C@H]2[C@@H](O1)[C@@H]1C=C[C@H]2N=C1  38.0  9.4
c1ccncc1.c1ccoc1>>C1=C[C@H]2[C@@H](C=N1)[C@H]1C=C[C@@H]2O1  40.3  20.0
c1ccncc1.c1ccoc1>>C1=C[C@H]2[C@@H](O1)C1C=CN2C=C1  47.2  27.7
c1ccncc1.c1ccoc1>>C1=CC(c2ccco2)N=CC1  53.4  7.8
c1ccncc1.c1ccoc1>>C1=CC(c2ccccn2)OC1  55.6  -6.9
c1ccncc1.c1ccoc1>>C1=CC(c2ccco2)C=NC1  56.5  7.8
c1ccncc1.c1ccoc1>>C1=CC(c2cccnc2)OC1  57.6  -4.1
c1ccncc1.c1ccoc1>>C1=CC(c2ccoc2)C=NC1  62.0  9.4
c1ccncc1.c1ccoc1>>C1=CC(c2ccoc2)C=CN1  69.6  5.7
Oc1ccccn1.c1ccoc1>>OC1=N[C@H]2C=C[C@@H]1[C@@H]1C=CO[C@@H]12  34.7  6.9
Oc1ccccn1.c1ccoc1>>OC1=N[C@H]2C=C[C@@H]1[C@@H]1OC=C[C@@H]12  36.5  7.2
Oc1ccccn1.c1ccoc1>>O[C@]12N=CC=C[C@H]1[C@H]1C=C[C@@H]2O1  46.2  24.6
Oc1ccccn1.c1ccoc1>>O=C1N=CC=C[C@H]1[C@@H]1C=COC1  46.5  18.7
Oc1ccccn1.c1ccoc1>>C1=COC(Oc2ccccn2)C1  53.7  -0.5
Oc1ccccn1.c1ccoc1>>Oc1cccc(C2C=CCO2)n1  56.6  -6.5
Oc1ccccn1.c1ccoc1>>O[C@H]1C=C[C@H](c2ccco2)C=N1  61.2  16.8
CP(C)c1ccccn1.c1ccoc1>>CP(C)[C@]12C=C[C@H](C=N1)[C@H]1C=CO[C@H]12  36.6  10.7
CP(C)c1ccccn1.c1ccoc1>>CP(C)c1cc(C2C=CCO2)ccn1  56.5  -5.0
CP(C)c1ccccn1.c1ccoc1>>CP(C)c1ccc(C2C=CCO2)cn1  57.8  -4.0
Clc1ccccn1.c1ccoc1>>ClC1=N[C@H]2C=C[C@@H]1[C@H]1C=CO[C@H]12  35.0  7.5
Clc1ccccn1.c1ccoc1>>Cl[C@]12C=C[C@H](C=N1)[C@H]1OC=C[C@H]12  36.1  9.1
Clc1ccccn1.c1ccoc1>>Cl[C@]12C=C[C@H](C=N1)[C@@H]1OC=C[C@@H]12  36.6  9.1
Clc1ccccn1.c1ccoc1>>ClC1=N[C@H]2C=C[C@@H]1[C@H]1OC=C[C@H]12  36.7  7.3
Clc1ccccn1.c1ccoc1>>Cl[C@]12C=C[C@H](C=N1)[C@@H]1C=CO[C@@H]12  38.5  11.4
Clc1ccccn1.c1ccoc1>>ClC1=NCC=CC1c1ccco1  54.7  4.8
Clc1ccccn1.c1ccoc1>>Clc1cc(C2C=CCO2)ccn1  55.7  -4.8
Clc1ccccn1.c1ccoc1>>ClC1(c2ccoc2)C=CCC=N1  59.2  9.2
CS(=O)c1ccccn1.c1ccoc1>>CS(=O)C1=NC2C=CC1C1OC=CC21  36.4  9.0
CS(=O)c1ccccn1.c1ccoc1>>CS(=O)C1C=CC(c2ccoc2)C=N1  60.9  6.8
CS(=O)c1ccccn1.c1ccoc1>>C[S+]1OC2C=COC2C2C=C[CH-]N=C21  62.2  41.8
CS(=O)c1ccccn1.c1ccoc1>>C[S+]1OC2OC=CC2C2C=C[CH-]N=C21  63.2  41.9
OCc1ccccn1.c1ccoc1>>OCC1=N[C@H]2C=C[C@@H]1[C@@H]1C=CO[C@@H]12  33.7  6.7
OCc1ccccn1.c1ccoc1>>OC[C@]12C=C[C@H](C=N1)[C@H]1C=CO[C@H]12  33.7  8.4
OCc1ccccn1.c1ccoc1>>OCC1=N[C@H]2C=C[C@@H]1[C@H]1C=CO[C@H]12  34.8  6.7
OCc1ccccn1.c1ccoc1>>OC[C@]12N=CC=C[C@H]1[C@@H]1C=C[C@H]2O1  37.4  18.1
OCc1ccccn1.c1ccoc1>>OCc1ccc(C2C=CCO2)cn1  57.7  -4.3